Easiest reactions found, calculated (gas phase, no zero-point energy; products apart; closed-shell steps only; from a machine-learned potential)

CB(N)N(C#N)CS
* C=S.CB(N)N=C=N, ΔE +1.16 ± 0.02 eV, barrier 1.94 ± 0.02 eV
* C=S.CB(N)NC#N, ΔE +0.95 ± 0.02 eV, barrier 2.24 ± 0.02 eV
* CB(N)N=C=NCS, ΔE +0.30 ± 0.02 eV, barrier 2.55 ± 0.02 eV  ([1,3] shift of a group)
* C=NB(C)N.N#CS, ΔE +1.36 ± 0.02 eV, barrier 2.89 ± 0.03 eV

---

Cl[C@H]1N[C@@]2(Cl)C[C@@H]1S2
* C=C(Cl)NC(Cl)C=S, ΔE +0.35 ± 0.02 eV, barrier 1.43 ± 0.03 eV
* Cl.Cl[C@@]12C[C@@H](C=N1)S2, ΔE +1.07 ± 0.02 eV, barrier 1.63 ± 0.03 eV  (loss of hydrogen chloride)
* S[C@H]1CC(Cl)=N[C@@H]1Cl, ΔE -0.64 ± 0.02 eV, barrier 1.70 ± 0.03 eV
* SC1(Cl)CC=C(Cl)N1, ΔE -0.34 ± 0.02 eV, barrier 2.41 ± 0.09 eV

---

C=C1SS[C@]2(C)[C@@H](C)[C@H]12
* C=C1S[C@@H]1[C@H](C)C(C)=S, ΔE +0.69 ± 0.03 eV, barrier 2.42 ± 0.09 eV
* C=C1SSC(C)=CC1C, ΔE -0.31 ± 0.03 eV, barrier 2.47 ± 0.03 eV
* C=CC1(C)C=C(C)SS1, ΔE -0.25 ± 0.03 eV, barrier 2.75 ± 0.03 eV
* C=CC1(C)CC(=C)SS1, ΔE -0.16 ± 0.03 eV, barrier 3.27 ± 0.03 eV
* C=C(SS)C1C(C)=C1C, ΔE +1.54 ± 0.03 eV, barrier 3.45 ± 0.03 eV
* CC1C[C-]2C3[S+]2SC13C, ΔE +1.34 ± 0.03 eV, barrier 3.56 ± 0.09 eV
* C[C@@]12[C@@H]3[C@@]1(C)SS[C@@]32C, ΔE +0.59 ± 0.03 eV, barrier 3.72 ± 0.09 eV

---

CNC1=CNC=C(C)C1
* CN[C@]12C=NC[C@@]1(C)C2, ΔE +0.54 ± 0.03 eV, barrier 2.99 ± 0.03 eV
* CN[C@]12CN=C[C@@]1(C)C2, ΔE +0.56 ± 0.03 eV, barrier 2.99 ± 0.03 eV
* C#CC.C=C(C=N)NC, ΔE +2.08 ± 0.03 eV, barrier 3.63 ± 0.03 eV  (retro-[4+2] cycloaddition)
* C/N=C1\C[C@H](C)[C@@H]2N[C@H]12, ΔE +0.52 ± 0.03 eV, barrier 4.19 ± 0.03 eV

---

C#CC(S)=C=NC(=S)SC#N
* C#CC(S)=C(N=C=S)N=C=S, ΔE -1.59 ± 0.03 eV, barrier 0.74 ± 0.03 eV  ([3,3] sigmatropic shift)
* N#CSC12N=C1C(S)=C=CS2, ΔE +0.70 ± 0.03 eV, barrier 1.52 ± 0.03 eV
* C#CC(=S)/C=N\C(=S)SC#N, ΔE -0.54 ± 0.04 eV, barrier 2.12 ± 0.04 eV  ([1,3] hydrogen shift)
* C#CC1S/C1=N\C(=S)SC#N, ΔE -0.37 ± 0.04 eV, barrier 2.26 ± 0.03 eV
* C=C=C1S/C1=N\C(=S)SC#N, ΔE -0.23 ± 0.04 eV, barrier 2.56 ± 0.09 eV

---

C=C(N)N1CP1
* C/C(N)=[N+]1/C[P-]1, ΔE +0.44 ± 0.02 eV, barrier 1.64 ± 0.02 eV  ([1,4] hydrogen shift)
* C=C(N)/N=C\P, ΔE -0.04 ± 0.02 eV, barrier 2.17 ± 0.09 eV
* C=[PH]=NC(=C)N, ΔE +0.57 ± 0.02 eV, barrier 2.29 ± 0.09 eV  (ring opening)
* C=C([NH-])[NH+]1CP1, ΔE +1.95 ± 0.02 eV, barrier 2.39 ± 0.02 eV  ([1,3] hydrogen shift)
* CC(=N)N1CP1, ΔE -0.32 ± 0.02 eV, barrier 2.61 ± 0.02 eV  ([1,3] hydrogen shift)